Addition, calculated barrier and reaction energy (gas phase, electronic energies; relative to separate molecules; closed-shell steps only; from a machine-learned potential)

(barrier, reaction energy; kcal/mol)
C=C/C=C/C=O.CBC → CB(C)CC/C=C/C=O: 6.1 ± 0.7, -31.6 ± 0.6
BO.C=C(C)F → CC(C)(F)BO: 20.8 ± 0.4, -33.2 ± 0.4
C/C=C/C(N)=O.C=P → C=CC(CP)C(N)=O: 21.9 ± 0.6, -20.8 ± 0.6
C/C=C\F.C=P → C=CC(F)CP: 22.4 ± 0.4, -24.3 ± 0.4
Br.C=C/C=C/SC → C=CCC(Br)SC: 24.1 ± 0.5, -14.1 ± 0.5
C=C/C=C/S.C=CC=C → C=CCCC(C=C)C=S: 27.1 ± 0.6, -16.0 ± 0.6
Br.C=C/C=C/COC → C/C=C/C(Br)COC: 29.6 ± 0.6, -19.8 ± 0.6
BO.C=C/C=C\F → C/C=C\C(F)BO: 30.3 ± 0.5, -30.2 ± 0.5
C=C(C)F.C=CN(C)C → C=C(F)CC(C)N(C)C: 38.5 ± 0.7, -17.6 ± 0.6
C=C(C)N.C=C/C=C\OC → C=CC(COC)CC(C)=N: 38.7 ± 0.7, -20.1 ± 0.7
C#[N+][O-].C=C(C)C(C)=O → C#[N+]OC/C(C)=C(\C)[O-]: 41.2 ± 0.6, 39.2 ± 2.1
BrC1=NCNC1.C#CC(C)C#C → C#CC(C)/C=C/N1CNC=C1Br: 44.2 ± 0.8, -27.7 ± 0.8
C=C/C=C\C(C)(C)C.F → CC(F)/C=C\C(C)(C)C: 45.2 ± 0.7, -11.8 ± 0.6
Br.C/C=C\C#N → CCC=C=NBr: 45.5 ± 2.1, 27.5 ± 0.5
C=C/C=C/c1ccc(C#N)cc1.N → N#Cc1ccc(/C=C/CCN)cc1: 49.6 ± 0.9, -10.1 ± 0.9
C=CC(=C)C.CCO → CC(C)=CCC(C)O: 49.8 ± 2.0, -25.0 ± 0.3
C=C/C=C/CCl.COO → COOC(C)/C=C/CCl: 50.5 ± 0.6, -17.4 ± 0.6
C=C(C)CF.c1c[nH]cn1 → CC(C)(CF)C1N=CC=N1: 53.1 ± 0.7, -11.3 ± 0.7
C=CC.NN → CCCNN: 54.4 ± 0.3, -19.7 ± 0.3
BO.C=C(C)CC#N → BOCC(C)CC#N: 59.6 ± 0.6, -13.5 ± 0.6
C/C=C/c1ccccc1.S → C/C=C/[C@@H]1C=CC=C[C@H]1S: 64.8 ± 0.8, 17.7 ± 0.7
C=C(C)c1ccncc1.CS → C=C(C)C1=CCN=CC1CS: 69.2 ± 0.8, 8.7 ± 0.8
C=C/C=C\[SiH3].c1cc[nH]c1 → C=CCC([SiH3])n1cccc1: 69.6 ± 0.7, -13.9 ± 0.7
C=C(C)C(=O)O.CO → C=C(C)C(O)(O)CO: 84.6 ± 0.3, -2.7 ± 0.3
C=C(C)C(=O)O.Nc1ccccc1 → C[C@@H](C[C@H]1C=C=CC=C1N)C(=O)O: 97.1 ± 0.9, 50.6 ± 0.9